Computed reactions, easiest found (gas phase, no zero-point energy; products apart; closed-shell steps only; from a machine-learned potential)

**CC(=O)C/C(C)=N/O**
- CC(=O)C/C(C)=[NH+]/[O-]: Ea = 56.4 ± 0.6 kcal/mol   ΔE = 11.1 ± 0.6 kcal/mol  ([1,2] hydrogen shift)
- C=C1CC(C)(O)N1O: Ea = 58.0 ± 0.6 kcal/mol   ΔE = 26.3 ± 0.6 kcal/mol
- CC(=O)/C=C(\C)NO: Ea = 58.4 ± 0.6 kcal/mol   ΔE = 9.6 ± 0.6 kcal/mol  ([1,3] hydrogen shift)
- C=C(C)NO.C=C=O: Ea = 59.7 ± 0.6 kcal/mol   ΔE = 42.1 ± 0.6 kcal/mol  (loss of ketene)
- C/C(O)=C\C(C)=N\O: Ea = 65.2 ± 0.6 kcal/mol   ΔE = 9.3 ± 0.6 kcal/mol  ([1,3] hydrogen shift)
- C/C(O)=C/C(C)=N/O: Ea = 68.3 ± 0.6 kcal/mol   ΔE = -0.1 ± 0.6 kcal/mol  ([1,3] hydrogen shift)
- C=C(O)C/C(C)=N/O: Ea = 69.5 ± 0.6 kcal/mol   ΔE = 10.6 ± 0.6 kcal/mol  ([1,3] hydrogen shift)
- C.CC(=O)CC#[N+][O-]: Ea = 79.0 ± 0.6 kcal/mol   ΔE = 33.2 ± 0.6 kcal/mol  (loss of methane)
- CC(=O)CC(C)N=O: Ea = 83.8 ± 0.6 kcal/mol   ΔE = 16.8 ± 0.6 kcal/mol  ([1,3] hydrogen shift)

**CC/C(CC1CO1)=N/O**
- CCC(/C=C/CO)=N/O: Ea = 60.3 ± 0.6 kcal/mol   ΔE = -11.6 ± 0.6 kcal/mol
- CC/C(CC(C)=O)=N/O: Ea = 62.5 ± 2.1 kcal/mol   ΔE = -28.7 ± 0.6 kcal/mol
- CCC(/C=C\CO)=N/O: Ea = 63.9 ± 0.6 kcal/mol   ΔE = -9.7 ± 0.6 kcal/mol
- CC[C@@H](C[C@@H]1CO1)N=O: Ea = 84.5 ± 0.6 kcal/mol   ΔE = 17.9 ± 0.6 kcal/mol  ([1,3] hydrogen shift)

**CC/C(=N/O)c1cccs1**
- CC/C(N=O)=C1/CC=CS1: Ea = 43.3 ± 0.7 kcal/mol   ΔE = 29.5 ± 0.7 kcal/mol  ([1,5] hydrogen shift)
- CC/C(=[NH+]/[O-])c1cccs1: Ea = 53.7 ± 0.7 kcal/mol   ΔE = 6.7 ± 0.7 kcal/mol  ([1,2] hydrogen shift)
- CCC(N=O)c1cccs1: Ea = 85.9 ± 0.7 kcal/mol   ΔE = 19.7 ± 0.7 kcal/mol  ([1,3] hydrogen shift)
- O/N=C1/CCC12C=CCS2: Ea = 89.4 ± 0.7 kcal/mol   ΔE = 29.4 ± 0.7 kcal/mol
- CC/C(C=C=CC=S)=N/O: Ea = 101.9 ± 0.7 kcal/mol   ΔE = 45.7 ± 0.7 kcal/mol

**C/C(=C\F)CPOCC=N**
- C/C(=C\F)CP=O.C=CN: Ea = 33.9 ± 0.7 kcal/mol   ΔE = 5.8 ± 0.7 kcal/mol
- CC1(CF)CP1OCC=N: Ea = 45.0 ± 0.8 kcal/mol   ΔE = -4.6 ± 0.7 kcal/mol
- C/C(=C\F)CP1NCCO1: Ea = 46.9 ± 0.8 kcal/mol   ΔE = -26.9 ± 0.7 kcal/mol
- C[C@@H]1CP(OCC=N)[C@H]1F: Ea = 51.8 ± 0.7 kcal/mol   ΔE = -6.6 ± 0.7 kcal/mol

**O/N=C(\CBr)c1cccs1**
- Br.C=C(N=O)c1cccs1: Ea = 45.6 ± 0.7 kcal/mol   ΔE = 35.1 ± 0.7 kcal/mol  (loss of hydrogen bromide)
- [O-]/[NH+]=C(\CBr)c1cccs1: Ea = 55.2 ± 0.7 kcal/mol   ΔE = 9.6 ± 0.7 kcal/mol  ([1,2] hydrogen shift)
- CBr.[O-]N=C=C1C=CC=[S+]1: Ea = 78.1 ± 0.7 kcal/mol   ΔE = 33.5 ± 0.7 kcal/mol  (loss of bromomethane)
- O=NC(CBr)c1cccs1: Ea = 81.1 ± 0.7 kcal/mol   ΔE = 20.6 ± 0.7 kcal/mol  ([1,3] hydrogen shift)

**C=C1CO[C@@H](C#N)[C@@]1(C)F**
- C=C1COC(C#N)C1=C.F: Ea = 61.3 ± 0.7 kcal/mol   ΔE = 13.6 ± 0.7 kcal/mol  (loss of hydrogen fluoride)
- C=C(C=O)C(C)(F)C=C=N: Ea = 72.4 ± 0.7 kcal/mol   ΔE = 15.6 ± 0.7 kcal/mol
- C=C(F)C(=C)COC=C=N: Ea = 77.1 ± 0.7 kcal/mol   ΔE = 45.5 ± 0.7 kcal/mol
- C[C@@]1(F)[C@H]2OC[C@@]13CN=C23: Ea = 102.9 ± 0.8 kcal/mol   ΔE = 78.2 ± 0.8 kcal/mol